Calculated relative energies of isomers, kJ/mol (gas phase, electronic energies; best shapes found; from a machine-learned potential, ±3 kJ/mol)

isomer,energy
COB[C@H]1C[C@H](Cl)CO1,0
C=C(Cl)CC(O)BOC,29
COB[C@H]1C[C@](C)(Cl)O1,38

---

isomer,energy
C#CNC(=S)NNC(C)=O,0
C#CNC(=N)SOC(C)=N,75
C#CN/C(S)=N\NC(C)=O,75
C=C=[NH+]/C([S-])=N/NC(C)=O,75
C#C/N=C(\[S-])[NH2+]NC(C)=O,94
C#C[NH2+]/C([S-])=N/NC(C)=O,156

---

isomer,energy
C=C(C)C(O)B(C)C,0
C=C(CO)CB(C)C,4
CB(C)C1OC1(C)C,21
CB1CC(C)(C)C1O,28
C=[B-](C)[OH+]C=C(C)C,123

---

isomer,energy
CC#CNC(=S)NC(N)=O,0
CC#C/N=C(/S)NC(N)=O,43
CC#CNC(=S)NC(=N)O,67
CC#C/N=C([S-])\[NH+]=C(\N)O,147

---

isomer,energy
C[Si](C)(C)NC(=S)NOc1ccccc1,0
C[Si](C)(C)/N=C(/S)NOc1ccccc1,79
C[Si](C)(C)[NH2+]/C([S-])=N/Oc1ccccc1,107

---

isomer,energy
O=CNC(=S)NC(F)F,0
O/C=N/C(=S)NC(F)F,52
O=CN/C(S)=N\C(F)F,69
O=C/N=C(/S)NC(F)F,70
[O-]/C=N\C(=S)[NH2+]C(F)F,161
O=C[NH2+]/C([S-])=N/C(F)F,182